Calculated reactions (gas phase, no zero-point energy; ±0.6 kcal/mol)

{
  "reactant": "C=CCNC(C)(N)SC",
  "reactions_kcal_mol": [
    {
      "product": "C=CCNC(C)=N.CS",
      "barrier": 27.3,
      "type": "loss of methanethiol"
    },
    {
      "product": "CS[C@@]1(C)NC[C@@H](C)N1",
      "barrier": 57.8
    },
    {
      "product": "C=CC[NH+](C)C(C)(N)[S-]",
      "barrier": 69.5,
      "type": "[1,3] shift of a group"
    },
    {
      "product": "C=CCNC(C)([S-])[NH2+]C",
      "barrier": 70.7,
      "type": "[1,3] shift of a group"
    },
    {
      "product": "CS[C@@]1(N)C[C@H](C)CN1",
      "barrier": 90.5
    }
  ]
}
{
  "reactant": "S=C=C1C=CC1",
  "reactions_kcal_mol": [
    {
      "product": "C=CC=C=C=S",
      "barrier": 33.1,
      "type": "ring opening"
    },
    {
      "product": "C1=CC2=C(C1)S2",
      "barrier": 41.9
    },
    {
      "product": "S=C1[C@H]2C=C[C@@H]12",
      "barrier": 72.6
    },
    {
      "product": "S=CC1=CC=C1",
      "barrier": 76.5,
      "type": "[1,3] hydrogen shift"
    }
  ]
}